Lowest calculated barriers found (gas phase, electronic energies; closed-shell steps only; ±0.6 kcal/mol)

Reactant: C[C@@H]1NN(C)C(=S)[Si@@H]1P
Product: [CH2-]N1[NH2+][C@@H](C)[Si@@H](P)C1=S
Barrier: 72.0 kcal/mol
Reaction energy: 69.0 kcal/mol